Lowest calculated barriers found (electronic energies, gas phase; products apart; closed-shell steps only)

[SiH3][C@@H]1[C@@H]2[C@H](c3ccc(Cl)cc3)[C@H]12
* ClC1=CCC2=C[C@@H]1[SiH2][C@@H]1[C@@H]3[C@H]2[C@H]13, Ea = 58.6 ± 0.8 kcal/mol, reaction energy 27.5 ± 0.9 kcal/mol

C#CC1(CO)OOS1
* C#CC1(CO)OS1=O, Ea = 9.8 ± 2.1 kcal/mol, reaction energy -68.7 ± 0.6 kcal/mol  ([1,2] shift of a group)
* C#CC(=O)S(=O)CO, Ea = 10.4 ± 2.1 kcal/mol, reaction energy -71.6 ± 0.6 kcal/mol
* C#CC([S-])(CO)[O+]=O, Ea = 27.8 ± 2.1 kcal/mol, reaction energy 22.0 ± 2.1 kcal/mol  (ring opening)

C/N=C(C)/C=C(\Cl)CS
* C/N=C(\C)CC1(Cl)CS1, Ea = 56.0 ± 0.6 kcal/mol, reaction energy -1.8 ± 0.6 kcal/mol
* CNC(C)=C=C(Cl)CS, Ea = 56.1 ± 0.6 kcal/mol, reaction energy 13.9 ± 0.6 kcal/mol  ([1,3] hydrogen shift)
* CN/C(C)=C\C(Cl)=C/S, Ea = 61.4 ± 0.6 kcal/mol, reaction energy -1.2 ± 0.6 kcal/mol  ([1,5] hydrogen shift)
* C/N=C(\C)C=C=CS.Cl, Ea = 70.9 ± 0.6 kcal/mol, reaction energy 26.7 ± 0.6 kcal/mol  (loss of hydrogen chloride)